Substituent effects on [R]C1=CC1 with cyanide (addition), computed (gas phase, electronic energies; relative to the pair in contact; lowest routes found; from a machine-learned potential, ±2 kJ/mol)

R = allyl: C=CCC1=CC1.[C-]#N → C=CCC1(C#N)[CH-]C1

R,barrier / kJ/mol,reaction energy / kJ/mol
difluoromethyl,56,-49
trifluoromethoxy,60,-70
oxiranyl,67,-40
dimethylphosphino,71,-37
allyl,77,-33